Calculated barriers for different R in [R]C1CC=CC(=O)C1 (electronic energies, gas phase; closed-shell steps only; lowest routes found; from a machine-learned potential)

R = methylthio: CSC1CC=CC(=O)C1 → C=C(CCC=C=O)SC

barrier, kJ/mol
COC1CC=CC(=O)C1 → C=C(CCC=C=O)OC: 320 ± 2
CP(C)C1CC=CC(=O)C1 → C=C(CCC=C=O)P(C)C: 327 ± 9
CSC1CC=CC(=O)C1 → C=C(CCC=C=O)SC: 333 ± 9
O=C1C=CCC(CCO)C1 → C=C(CCO)CCC=C=O: 338 ± 9
O=C1C=CCCC1 → C=CCCC=C=O: 347 ± 8